Calculated barriers for different R in [R]CC(=O)OC(C)=O with phosphaethene (addition) (gas phase, no zero-point energy; relative to separate molecules; lowest routes found; machine-learned potential, ±0.8 kcal/mol)

R = cyclopropyl: C=P.CC(=O)OC(=O)CC1CC1 → CC(=O)O/C(=C\C1CC1)OCP

barrier relative to R = H, reaction energy (kcal/mol)
- formyl  -2  0
- methylthio  -1  5
- cyclopropyl  0  5
- H  0  7
- aminomethyl  1  8
- chloro  1  6
(R = H: 38 kcal/mol)